Calculated reaction path (gas phase, no zero-point energy; from a machine-learned potential, ±0.6 kcal/mol)

N[SiH]1CCCOC1=O → N[SiH]1CCCO1.[C-]#[O+] (loss of carbon monoxide)

Reactant (Å):
N -1.85 0.88 -1.60
Si -0.40 0.10 -1.17
C -0.65 -1.10 0.24
C 0.08 -0.62 1.49
C 1.52 -0.21 1.21
O 1.65 1.09 0.60
C 0.93 1.34 -0.53
O 1.10 2.39 -1.10
H -2.44 1.26 -0.87
H -1.85 1.51 -2.39
H 0.17 -0.50 -2.39
H -1.72 -1.25 0.43
H -0.25 -2.07 -0.06
H -0.43 0.24 1.94
H 0.10 -1.40 2.25
H 2.01 -0.95 0.58
H 2.08 -0.12 2.13

Transition state (Å), 18.2 kcal/mol above it:
N -1.50 1.62 -0.87
Si -0.45 0.32 -1.10
C -0.48 -1.26 -0.09
C -0.10 -0.94 1.36
C 1.05 0.05 1.33
O 0.72 1.05 0.36
C 1.43 0.75 -1.19
O 2.57 0.81 -1.30
H -1.43 2.27 -0.10
H -2.17 1.89 -1.57
H -0.83 -0.08 -2.49
H -1.46 -1.72 -0.17
H 0.23 -1.96 -0.53
H -0.95 -0.48 1.86
H 0.18 -1.83 1.92
H 1.99 -0.44 1.04
H 1.21 0.54 2.29

Product (Å), at -20.4 kcal/mol:
N -2.09 1.40 -0.67
Si -0.71 0.41 -0.75
C -0.87 -1.23 0.14
C -0.06 -0.98 1.42
C 1.10 -0.06 1.03
O 0.60 0.94 0.13
C 2.95 0.57 -1.85
O 3.49 1.54 -1.65
H -2.54 1.64 0.19
H -2.24 2.11 -1.37
H -0.37 0.35 -2.18
H -1.89 -1.54 0.34
H -0.40 -2.02 -0.46
H -0.68 -0.47 2.15
H 0.31 -1.90 1.87
H 1.89 -0.63 0.53
H 1.53 0.45 1.89

Changing bonds at start, saddle and product (Å; atoms numbered as listed): Si2–C7 1.92, 1.93, 3.83; O6–C7 1.36, 1.73, 3.10; Si2–O6 2.88, 2.01, 1.66


OB(O)/C=C/Cl → C=CCl.O=BO

Reactant (Å):
C -0.80 0.10 -0.34
C -0.26 0.64 -1.44
Cl -1.18 1.17 -2.79
B 0.06 -0.41 0.86
O -0.56 -1.20 1.77
O 1.38 -0.11 1.06
H -1.87 -0.03 -0.32
H 0.80 0.79 -1.59
H 0.03 -1.48 2.47
H 1.74 0.50 0.42

Transition state (Å), 66.3 kcal/mol above it:
C -0.52 0.60 -0.18
C -0.12 0.47 -1.45
Cl -1.08 0.84 -2.81
B 0.30 -0.46 1.00
O -0.51 -1.48 1.36
O 1.46 0.04 1.26
H -1.50 0.98 0.06
H 0.87 0.12 -1.70
H -0.11 -2.00 2.07
H 0.55 0.85 0.49

Product (Å), at 26.0 kcal/mol:
C -0.67 1.43 -0.33
C -0.21 0.69 -1.33
Cl -1.20 0.25 -2.68
B 0.85 -1.16 1.23
O -0.23 -1.91 1.39
O 1.81 -0.45 1.05
H -1.68 1.79 -0.30
H 0.80 0.32 -1.39
H -0.14 -2.67 1.97
H 0.00 1.67 0.48

Bond lengths, start to saddle to product (Å; atoms in order): C1–B4 1.56, 1.78, 3.38; O6–H10 0.96, 1.44, 2.85; C1–H10 2.68, 1.29, 1.08


CCC(C)N([SiH3])C(C)=O → CCC(C)/N=C(\C)O[SiH3] ([1,3] shift of a group)

Reactant (Å):
C -0.71 -0.41 -2.70
C -0.05 0.24 -1.49
C -0.25 -0.59 -0.22
C -1.69 -0.63 0.26
N 0.68 -0.21 0.86
Si 1.77 -1.35 1.68
C 0.85 1.01 1.44
C 0.12 2.24 0.99
O 1.67 1.07 2.36
H -0.35 -1.44 -2.83
H -0.47 0.14 -3.61
H -1.79 -0.44 -2.61
H 1.02 0.34 -1.66
H -0.45 1.24 -1.36
H 0.04 -1.61 -0.47
H -2.08 0.36 0.50
H -1.77 -1.25 1.16
H -2.33 -1.07 -0.50
H 1.49 -2.61 0.96
H 3.19 -1.02 1.49
H 1.43 -1.55 3.10
H 0.15 2.96 1.80
H 0.63 2.66 0.13
H -0.91 2.04 0.71

Transition state (Å), 9.5 kcal/mol above it:
C -0.97 -0.47 -2.73
C -0.24 0.18 -1.56
C -0.36 -0.63 -0.27
C -1.76 -0.61 0.33
N 0.63 -0.24 0.71
Si 2.01 -1.08 1.84
C 0.93 0.91 1.22
C 0.35 2.26 0.98
O 1.92 0.77 2.05
H -0.59 -1.48 -2.91
H -0.83 0.11 -3.64
H -2.04 -0.54 -2.55
H 0.82 0.27 -1.80
H -0.62 1.18 -1.40
H -0.11 -1.67 -0.51
H -2.07 0.41 0.57
H -1.79 -1.21 1.24
H -2.49 -1.02 -0.37
H 2.19 -2.15 0.80
H 3.40 -1.05 2.38
H 1.13 -1.61 2.90
H 0.44 2.85 1.88
H 0.92 2.75 0.19
H -0.69 2.20 0.67

Product (Å), at 2.5 kcal/mol:
C -1.36 -0.30 -2.74
C -0.35 0.09 -1.67
C -0.56 -0.68 -0.36
C -1.90 -0.40 0.32
N 0.56 -0.52 0.56
Si 2.70 -1.00 2.08
C 0.92 0.57 1.09
C 0.39 1.97 1.00
O 2.00 0.52 1.91
H -1.35 -1.38 -2.91
H -1.12 0.18 -3.69
H -2.37 -0.01 -2.47
H 0.66 -0.13 -2.01
H -0.40 1.16 -1.49
H -0.56 -1.74 -0.62
H -2.05 0.66 0.52
H -1.97 -0.94 1.26
H -2.72 -0.73 -0.32
H 3.25 -1.51 0.82
H 3.80 -0.71 3.01
H 1.79 -1.97 2.70
H 0.21 2.34 2.01
H 1.15 2.60 0.55
H -0.52 2.03 0.42

Bond lengths, start to saddle to product (Å; atoms in order): N5–Si6 1.77, 1.96, 2.66; Si6–O9 2.51, 1.87, 1.68